Ring closure (ring of 6): 6 computed examples (gas phase, no zero-point energy; closed-shell steps only)

(barrier, reaction energy; eV)
- NC=C=C=C(/C=C/S)CN → NCC1=C[C@@H](S)[C@@H](N)C#C1: 1.79 ± 0.03, 0.92 ± 0.03
- CC1CCCC(=C=C=S)C1=O → CC1CCCC2=C1OSC#C2: 2.45 ± 0.09, 2.10 ± 0.03
- C=C=C=C(C(=C)C)C(C)S → CC1=C(C(C)S)C#CCC1: 2.22 ± 0.03, 0.85 ± 0.03
- C=C=C=C=NC(=N)S → C=C1C#CN=C(S)N1: 1.75 ± 0.03, 0.50 ± 0.03
- Cc1[n+]#csc1-c1nsnc1[O-] → Cc1nc2sc1-c1nsn-2c1=O: 3.80 ± 0.10, 2.65 ± 0.10
- C=C(C)C#CC1=CCN1 → CC1=C=C=C2NCC2C1: 3.12 ± 0.03, 1.43 ± 0.03